Lowest calculated barriers found (gas phase, electronic energies; products apart; closed-shell steps only; from a machine-learned potential, ±3 kJ/mol)

From COCOC(=O)CC(F)(F)F

| product | barrier (kJ/mol) | reaction energy (kJ/mol) | kind |
|---|---|---|---|
| COCO/C(O)=C/C(F)(F)F | 295 | 96 | [1,3] hydrogen shift |
| COCOC(=O)C=C(F)F.F | 299 | 122 | loss of hydrogen fluoride |
| C=O.COC(=O)CC(F)(F)F | 345 | 57 | loss of formaldehyde |
| OC1(CC(F)(F)F)COCO1 | 374 | 14 |  |
| O=C(COCO)CC(F)(F)F | 394 | 35 |  |
| CC(F)(F)F.O=C1COCO1 | 444 | 14 |  |
| COCOC(=O)C(F)(F)CF | 469 | 83 |  |